Calculated barriers (gas phase, electronic energies; relative to separate molecules; from a machine-learned potential, ±0.9 kcal/mol)

reactant: C/C=N/CO.NC(O)C1=CNO1
product: C[C@@H](/N=C\O)[C@]1([C@@H](N)O)CNO1
barrier: 34.8 kcal/mol

reactant: C/C=N/CO.NC(O)C1=CNO1
product: C=CN(CO)[C@@H]1NO[C@H]1[C@H](N)O
barrier: 45.4 kcal/mol